Isomers by computed energy, kJ/mol (electronic energies, gas phase; best shapes found; from a machine-learned potential, ±2 kJ/mol)

C[C@@H]1CN=C(F)[C@@]1(C)N  0
C[C@@H]1CN[C@@]2(F)N[C@@]12C  95
C[C@@H]1C=[NH+][C-](F)[C@@]1(C)N  190

---

CC12C=CC(Br)=C1NC2  0
C#CC(Br)C(=N)C(=C)C  30
C#CC(Br)C1=C(C)CN1  95
C=C1[C@@H](Br)[C@@]12NC=C2C  128

---

C=C[C@@](O)(Cl)[C@H](C)F  0
CC(F)/C=C(\Cl)CO  18
CC(F)/C(Cl)=C/CO  22
C[C@@H](F)[C@H](Cl)[C@H]1CO1  64

---

N=N/C=C1\CCNC1  0
C=C(/C=N\N)CC=N  8
C=NCC(=C)/C=N\N  38
NN=C=C1CCNC1  46